N#CCCC=C=O with 8 partners: lowest calculated barriers found (electronic energies, gas phase; relative to separate molecules; machine-learned potential, ±3 kJ/mol)

| partner | products | barrier (kJ/mol) | reaction energy (kJ/mol) |
|---|---|---|---|
| phosphaethene | N#CCCC1PCC1=O | 58 | -166 |
| formic acid | N#CCCCC(=O)OC=O | 60 | -111 |
| cyclopentadiene | N#CCC[C@H]1C(=O)[C@@H]2CC=C[C@@H]21 | 71 | -109 |
| 1,3-butadiene | C=C[C@H]1CC(=O)[C@@H]1CCC#N | 83 | -110 |
| pyrrole | N#CCC/C=C1/O[C@H]2C=C[C@@H]1N2 | 92 | 40 |
| isoprene | CC1=CCN=C(CCC=C=O)C1 | 139 | -95 |
| water | N#CCCC=C(O)O | 146 | -56 |
| hydrogen cyanide | N#CC/C=C\C(=O)C=N | 169 | -49 |